Calculated reactions (electronic energies, gas phase; closed-shell steps only; ±3 kJ/mol)

reactant: CCC(=C/[CH3:1])/C=[N:2]/S
product: CC/C(C=[CH2:1])=C/[NH:2]S
bonds: broken C1–H3; formed N2–H3
barrier: 146 kJ/mol

reactant: CCC(/C=[N:2]/S)=[CH:1]/C
product: CCC1=C[N:2](S)[CH:1]1C
bonds: formed C1–N2
barrier: 185 kJ/mol

reactant: C/C=C(\C=[N:1]\[SH:2])CC
product: C/C=C(\C=[NH+:1]\[S-:2])CC
bonds: broken S2–H3; formed N1–H3
barrier: 215 kJ/mol

* * *

reactant: CC(/[N:2]=C\[CH3:1])[C:3](CN)=[O:4]
product: C[C@H]1[N:2](C=[CH2:1])[C@@:3]1(CN)[OH:4]
bonds: broken C1–H5; formed N2–C3, O4–H5
barrier: 206 kJ/mol

reactant: C/[CH:1]=N\[CH:2](C)[C:3](CN)=[O:4]
product: C[C@H:1]1N=[C:2](C)[C@H:3](CN)[O:4]1
bonds: broken C2–H5; formed C1–O4, C3–H5
barrier: 231 kJ/mol

reactant: C/C=[N:1]\[CH:2](C)C(=O)CN
product: C/C=[NH+:1]\[C:2](C)=C(/[O-])CN
bonds: broken C2–H3; formed N1–H3
barrier: 276 kJ/mol

reactant: C[CH:2](/N=C\[CH3:1])[C:3](=O)CN
product: C/[CH:2]=N/C=[CH2:1].NC[CH:3]=O
bonds: broken C1–H4, C2–C3; formed C3–H4
barrier: 281 kJ/mol

reactant: CC(/N=C\[CH3:1])[C:2](CN)=[O:3]
product: C[C@H]1N=C[CH2:1][C@@:2]1(CN)[OH:3]
bonds: broken C1–H4; formed C1–C2, O3–H4
barrier: 317 kJ/mol

reactant: C/C=N\[CH:1](C)C(CN)=[O:2]
product: C/C=N\[C:1](C)=C(\CN)[OH:2]
bonds: broken C1–H3; formed O2–H3
barrier: 320 kJ/mol

* * *

reactant: CCC/[C:1](N)=[C:2]1/C(C)[NH:3]1
product: CCC[C@:1]1(N)[C@H:2]2[C@H](C)[N:3]12
bonds: broken N3–H4; formed C1–N3, C2–H4
barrier: 262 kJ/mol

reactant: CCC/C([NH2:1])=[C:2]1\N[CH:3]1C
product: CCCC(=[NH:1])[C:2]N[CH2:3]C
bonds: broken N1–H4, C2–C3; formed C3–H4
barrier: 311 kJ/mol

reactant: CCC/C(=C1\N[CH:2]1[CH3:3])[NH2:1]
product: CCCC(C1=[CH:2]N1)=[NH:1].[CH4:3]
bonds: broken N1–H4, C2–C3; formed C3–H4
barrier: 416 kJ/mol

* * *

reactant: C=C(CF)[C:1](C(C)=N)([F:2])[SiH3:3]
product: C=C(CF)[CH:1](C(C)=N)[SiH2:3][F:2]
bonds: broken C1–F2, Si3–H4; formed C1–H4, F2–Si3
barrier: 168 kJ/mol

reactant: C[C:3]([C:2](F)([SiH3])C(CF)=[CH2:1])=[NH:4]
product: C[C:3]#[N:4].FC/C([CH3:1])=[C:2](/F)[SiH3]
bonds: broken C2–C3, N4–H5; formed C1–H5
barrier: 194 kJ/mol

reactant: CC(=N)C(F)([C:2](CF)=[CH2:1])[SiH3:3]
product: CC(=N)[C@]1(F)[C@@:2](CF)([CH3:1])[SiH2:3]1
bonds: broken Si3–H4; formed C1–H4, C2–Si3
barrier: 230 kJ/mol

reactant: C=C(CF)C(F)([SiH3])C([CH3:1])=[NH:2]
product: C=C(CF)C(F)([SiH3])C(=[CH2:1])[NH2:2]
bonds: broken C1–H3; formed N2–H3
barrier: 286 kJ/mol

reactant: C=C(CF)[C:1](F)([SiH3])[C:2](C)=[NH:3]
product: C=C(CF)[CH:1](F)[SiH3].C[C:2]#[N:3]
bonds: broken C1–C2, N3–H4; formed C1–H4
barrier: 402 kJ/mol

reactant: C=C(CF)C(F)([SiH3])[C:1]([CH3:2])=[NH:3]
product: C=C(CF)C(F)([SiH3])[C:1]#[N:3].[CH4:2]
bonds: broken C1–C2, N3–H4; formed C2–H4
barrier: 429 kJ/mol